Calculated reaction path (gas phase, no zero-point energy; ±3 kJ/mol)

CCC(CC)=NOCN → C=N.CCC(CC)N=O

Start (Å)
C -2.062 2.200 -0.408
C -1.825 0.742 -0.022
C -0.366 0.403 0.058
C 0.455 0.928 1.198
C 0.570 -0.119 2.308
N 0.088 -0.359 -0.866
O 1.460 -0.609 -0.712
C 1.861 -1.488 -1.770
N 1.354 -2.818 -1.687
H -1.656 2.401 -1.398
H -1.587 2.882 0.295
H -3.127 2.424 -0.423
H -2.292 0.079 -0.748
H -2.280 0.541 0.952
H -0.014 1.831 1.589
H 1.448 1.191 0.839
H -0.415 -0.401 2.682
H 1.062 -1.013 1.932
H 1.148 0.269 3.145
H 1.551 -1.047 -2.716
H 2.945 -1.497 -1.698
H 0.345 -2.806 -1.743
H 1.614 -3.249 -0.811

Saddle point (Å), 254 kJ/mol above the start
C -2.144 1.784 -0.116
C -1.666 0.340 -0.249
C -0.158 0.241 -0.311
C 0.636 0.528 0.950
C 0.317 -0.405 2.113
N 0.335 0.584 -1.542
O 1.599 0.642 -1.629
C 1.905 -1.532 -1.782
N 1.160 -1.958 -0.805
H -1.794 2.369 -0.967
H -1.767 2.251 0.793
H -3.231 1.834 -0.090
H -2.073 -0.093 -1.163
H -2.040 -0.259 0.582
H 0.430 1.560 1.250
H 1.696 0.488 0.701
H -0.727 -0.334 2.414
H 0.509 -1.448 1.860
H 0.928 -0.157 2.980
H 1.467 -1.436 -2.764
H 2.977 -1.418 -1.685
H 0.224 -1.060 -0.602
H 1.691 -2.035 0.058

Product (Å), 150 kJ/mol from the start
C -2.131 1.775 -0.161
C -1.732 0.314 -0.324
C -0.223 0.074 -0.216
C 0.442 0.585 1.047
C -0.136 -0.070 2.295
N 0.364 0.618 -1.473
O 1.232 1.443 -1.318
C 2.408 -1.962 -1.994
N 2.161 -2.268 -0.785
H -1.623 2.408 -0.891
H -1.883 2.148 0.831
H -3.203 1.899 -0.303
H -2.061 -0.055 -1.297
H -2.231 -0.297 0.428
H 0.351 1.670 1.106
H 1.508 0.371 0.978
H -1.185 0.187 2.438
H -0.064 -1.156 2.232
H 0.406 0.249 3.184
H 1.687 -1.360 -2.539
H 3.310 -2.263 -2.528
H -0.037 -1.000 -0.320
H 2.920 -2.826 -0.397

Bond lengths, start to saddle to product (Å; atoms in order): O7–C8 1.43, 2.20, 3.67; N9–H22 1.01, 1.31, 2.58; C3–H22 3.75, 1.39, 1.10